Addition, calculated barrier (gas phase, no zero-point energy; relative to separate molecules; closed-shell steps only; ±0.8 kcal/mol)

(barrier; kcal/mol)
N=C=C=C=NO.S=C1C[C@@H]2O[C@H]12>>N#CC(=C=NO)[C@]1(S)C[C@@H]2O[C@@H]21  7.5
S=CCC1=CC1.SC1=NC1Cl>>S=CCC1(N2C(=S)C2Cl)CC1  12.6
OC1COCS1.[S-]c1c[nH+]oc1>>O[C@@]1([C@H]2NOC=C2S)COCS1  38.8
BOCC=N.CC1(Cl)CN1N>>BOC[C@@H](N)NN1C[C@]1(C)Cl  46.0
C=C(N)CN=O.CC(O)(Cl)CS>>C[C@@](O)(Cl)CSC[C@H](N)CN=O  60.7
C/C(S)=C\C#N.CSC(C)[SiH3]>>CS[C@@H](C)[SiH2][C@](C)(S)C=C=N  61.5